Addition: 6 computed examples (electronic energies, gas phase; relative to separate molecules; closed-shell steps only; ±0.8 kcal/mol)

reaction energy, barrier in kcal/mol
- N/C(CO)=N/O.O=CBr → N/C(CO)=N/OC(O)Br: -10.7, 35.3
- C1=NOC=NS1.CC1(O)CP1 → C[C@@]1(O[C@H]2NSC=NO2)CP1: -11.1, 41.0
- CC(=C=O)SS.OCOCS → CC([C]O)(SS)SCOCO: 30.4, 49.9
- C=C/N=C/Cl.N=C=C1NN1 → N#CC1(CC/N=C/Cl)NN1: -66.4, 11.8
- CCCN=C=S.Cl/C=C1\C=CN1 → CCC/N=C(/S)C1C=N/C1=C/Cl: -9.3, 33.0
- C#C/C=C/CC.OC(P)CBr → C=C(/C=C/CC)OC(P)CBr: -32.3, 52.2